Calculated reaction energies (gas phase, no zero-point energy; reactants and products apart; closed-shell steps only)

From CB1CNNCC1C

| product | reaction energy (kcal/mol) |
|---|---|
| C[B-]1=CN[NH2+]CC1C | 35.2 ± 0.6 |
| C=NNCC(C)BC | 17.7 ± 0.6 |
| C=[N+]1NCC(C)[BH-]1C | -4.0 ± 0.6 |

From C#CC(=C)C1(N)CO1

| product | reaction energy (kcal/mol) |
|---|---|
| C#CC(=C)C(=N)CO | -17.9 ± 0.6 |

From C[C@H]1[C@@H](S)NC1(C)C

| product | reaction energy (kcal/mol) |
|---|---|
| C[C@H]1[C@@H]([S-])[NH2+]C1(C)C | 14.4 ± 0.6 |
| CC=C(C)C.N=CS | 12.9 ± 0.6 |

From NOC(N)=C=O

| product | reaction energy (kcal/mol) |
|---|---|
| N=C=C=O.NO | 31.6 ± 0.4 |

From Cl[C@]12CN=C[C@H]1C2

| product | reaction energy (kcal/mol) |
|---|---|
| ClC1C=NC=CC1 | -9.2 ± 0.5 |
| C=N/C=C\C(=C)Cl | 13.6 ± 0.5 |
| ClC1=CNC=CC1 | -12.1 ± 0.5 |
| CC1(Cl)C=CN=C1 | -8.2 ± 0.5 |
| ClC1=CC=CNC1 | -9.6 ± 0.5 |
| Cl[C@]12CN[C][C@H]1C2 | 32.2 ± 0.5 |

From C=C(C#N)CN.NC1C=CC1=O

| product | reaction energy (kcal/mol) |
|---|---|
| N#C[C@H](CN)C[C@@H]1C=C(N)C1=O | -32.5 ± 0.8 |
| NCC1=C=N[C@H]2[C@H](N)C(=O)[C@H]2C1 | 11.4 ± 0.9 |
| N#C[C@]1(CN)COC2=C[C@H]1[C@@H]2N | 38.4 ± 0.8 |
| N#C[C@]1(CN)COC2=C[C@@H]1[C@@H]2N | 38.0 ± 0.8 |

From CC[C@H](C)[C@@](O)(Br)CC

| product | reaction energy (kcal/mol) |
|---|---|
| Br.CCC(=O)C(C)CC | 8.6 ± 0.7 |
| Br.C/C=C(\O)C(C)CC | 20.4 ± 0.7 |
| C/C=C(\Br)C(C)CC.O | 14.6 ± 0.6 |
| CCC(=O)Br.CCCC | 7.6 ± 0.6 |
| CC.CCC(C)C(=O)Br | 6.3 ± 0.6 |
| CC[C@H](C)[C@](C)(Br)CO | 5.5 ± 0.6 |

From C=CC(Cl)N=C.CN(C)C(=O)O

| product | reaction energy (kcal/mol) |
|---|---|
| C=NC(Cl)CCOC(=O)N(C)C | -16.1 ± 0.8 |
| C=N[C@H](Cl)[C@H](C)OC(=O)N(C)C | -18.9 ± 0.8 |
| C=N[C@H](Cl)[C@@H](C)CO/C(O)=N\C | -0.7 ± 0.8 |

From S=CN=C=NCSS

| product | reaction energy (kcal/mol) |
|---|---|
| SSC/N=C1\N=CS1 | 5.2 ± 0.6 |
| S=CNC1=NCSS1 | -25.7 ± 0.6 |
| N#C/N=C\SCSS | -8.7 ± 0.6 |
| S=C/N=C1/NCSS1 | -23.9 ± 0.6 |

From C=C1CPC1=S

| product | reaction energy (kcal/mol) |
|---|---|
| C=C1CP2SC12 | -16.6 ± 0.4 |
| CC(=C=S)C=P | 3.4 ± 0.4 |

From CNN(C)C#N.C[SiH]1CS1

| product | reaction energy (kcal/mol) |
|---|---|
| CSC[SiH](C)NN(C)C#N | -29.4 ± 0.7 |

From C[C@H]1CN2C1=CCO[C@H]2P

| product | reaction energy (kcal/mol) |
|---|---|
| C[C@H]1C[C@H]2CO[C@@H](P)N=C21 | -10.2 ± 0.7 |
| CC1C[NH+]2C1=C[CH-]OC2P | 46.2 ± 0.7 |